Calculated reactions, lowest barriers found (electronic energies, gas phase; products apart; machine-learned potential, ±0.6 kcal/mol)

BC1=C(C(F)Cl)CC1
  F/C=C1\CCC1BCl   barrier 19 kcal/mol; reaction energy -33 kcal/mol
  BC(=C)C(=C)C(F)Cl   barrier 33 kcal/mol; reaction energy -5 kcal/mol
  BC1=CC/C1=C\F.Cl   barrier 57 kcal/mol; reaction energy 20 kcal/mol
  B=C1CC/C1=C/F.Cl   barrier 59 kcal/mol; reaction energy 36 kcal/mol
  BC1=CC/C1=C\Cl.F   barrier 77 kcal/mol; reaction energy 13 kcal/mol
  BC1=C(F)C(Cl)CC1   barrier 99 kcal/mol; reaction energy -25 kcal/mol